Substituent effects on [R]c1cc([SiH3])n[nH]1 ([1,5] hydrogen shift), computed (electronic energies, gas phase; closed-shell steps only; lowest routes found; from a machine-learned potential, ±0.03 eV)

R = propynyl: CC#Cc1cc([SiH3])n[nH]1 → CC#CC1C=C([SiH3])N=N1

R,barrier relative to R = H / eV,reaction energy / eV
H,0.00,1.16
hydroxymethyl,0.01,1.15
4-pyridyl,0.06,1.36
cyanomethyl,0.10,1.17
methylsulfinyl,0.12,1.12
propynyl,0.14,1.45
(R = H: 2.39 eV)